Computed reactions, easiest found (gas phase, no zero-point energy; products apart; closed-shell steps only; ±0.6 kcal/mol)

From NC(N)CCCC=O

| product | barrier (kcal/mol) | reaction energy (kcal/mol) |
|---|---|---|
| N.N=CCCCC=O | 59.8 | +11.7 |
| CCCC(N)NC=O | 70.1 | -15.2 |
| NC(N)CC/C=C/O | 71.0 | +8.7 |
| C=CCC(N)N.C=O | 76.1 | +31.3 |
| CCCC(N)(N)C=O | 96.2 | -1.1 |

* * *

From C=C=C(C#N)CSN

| product | barrier (kcal/mol) | reaction energy (kcal/mol) |
|---|---|---|
| C=C1[NH2+]SC[C-]1C#N | 22.5 | +20.0 |
| C=C=C1CSNC1=N | 66.4 | -1.2 |